Lowest calculated barriers found (electronic energies, gas phase; relative to separate molecules; products apart, ions in contact; closed-shell steps only)

# C=C(Br)C1(O)CC(NO)=C=N1
  C=C([C]/N=C(/O)C(=C)Br)NO   activation energy 90 ± 3 kJ/mol, ΔE = -28 ± 3 kJ/mol  (ring opening)
  ON[C@@]12C=N[C@@](O)(C1)C(Br)=C2   activation energy 182 ± 3 kJ/mol, ΔE = -206 ± 3 kJ/mol
  C=C(Br)C1(O)C/C(=N/O)C=N1   activation energy 277 ± 9 kJ/mol, ΔE = -266 ± 3 kJ/mol  ([1,3] hydrogen shift)
# CCCC(=O)C(C)F
  C=C.C=C(O)C(C)F   activation energy 258 ± 2 kJ/mol, ΔE = 154 ± 2 kJ/mol  (loss of ethylene)
  C=CC(=O)CCC.F   activation energy 264 ± 2 kJ/mol, ΔE = 58 ± 2 kJ/mol  (loss of hydrogen fluoride)
  CCC/C(O)=C(/C)F   activation energy 305 ± 2 kJ/mol, ΔE = 53 ± 2 kJ/mol  ([1,3] hydrogen shift)
  CC/C=C(\O)C(C)F   activation energy 311 ± 2 kJ/mol, ΔE = 40 ± 2 kJ/mol  ([1,3] hydrogen shift)
  CCC[C@@]1(O)C[C@H]1F   activation energy 338 ± 2 kJ/mol, ΔE = 108 ± 2 kJ/mol
# ONC1=COC1Br
  O=C/C(=C/Br)NO   activation energy 92 ± 2 kJ/mol, ΔE = -124 ± 2 kJ/mol  (ring opening)
  O=C/C(=C\Br)NO   activation energy 139 ± 2 kJ/mol, ΔE = -120 ± 2 kJ/mol  (ring opening)
  C#CNO.O=CBr   activation energy 273 ± 2 kJ/mol, ΔE = 57 ± 2 kJ/mol  (retro-[2+2] cycloaddition)
  O/N=C\[CH-]/[O+]=C/Br   activation energy 368 ± 3 kJ/mol, ΔE = 90 ± 9 kJ/mol
# [NH3+]COC(F)(F)F
  C=[NH2+].F.O=C(F)F   activation energy 143 ± 2 kJ/mol, ΔE = 5 ± 2 kJ/mol
  C=[NH2+].OC(F)(F)F   activation energy 170 ± 2 kJ/mol, ΔE = 16 ± 2 kJ/mol
  [NH3+]C(F)(F)OCF   activation energy 324 ± 2 kJ/mol, ΔE = 32 ± 2 kJ/mol
  [H][H].[NH2+]=COC(F)(F)F   activation energy 364 ± 2 kJ/mol, ΔE = 117 ± 2 kJ/mol  (loss of hydrogen)
  O=C(F)F.[NH3+]CF   activation energy 372 ± 2 kJ/mol, ΔE = -7 ± 2 kJ/mol
# CNN(C)C(Br)=C(C)C
  C/N=C(\Br)C(C)C.C=N   activation energy 155 ± 3 kJ/mol, ΔE = -41 ± 3 kJ/mol
# CC1(O)NC1=O.S=C1SC1Cl
  C[C@@]1(O)N=C1O[C@]1(S)S[C@H]1Cl   activation energy 76 ± 3 kJ/mol, ΔE = -15 ± 3 kJ/mol  (addition)